Computed reactions, easiest found (electronic energies, gas phase; relative to separate molecules; ±0.4 kcal/mol)

Reactant: CC(=O)Cc1ccco1.O=CO
Product: CC(=O)CC1=CC(OC=O)CO1
Barrier: 34.7 kcal/mol
Reaction energy: 1.0 kcal/mol

Reactant: CC(=O)Cc1ccco1.O=CO
Product: CC(=O)CC1(OC=O)CC=CO1
Barrier: 35.9 kcal/mol
Reaction energy: -0.2 kcal/mol

Reactant: CC(=O)Cc1ccco1.O=CO
Product: CC(=O)C[C@H]1OC=C[C@@H]1OC=O
Barrier: 41.1 kcal/mol
Reaction energy: 2.1 kcal/mol

Reactant: CC(=O)Cc1ccco1.O=CO
Product: CC(=O)C[C@H]1C=C[C@H](C(=O)O)O1
Barrier: 49.3 kcal/mol
Reaction energy: -6.4 kcal/mol

Reactant: CC(=O)Cc1ccco1.O=CO
Product: CC(=O)/C=C1\OC=CC1OCO
Barrier: 62.9 kcal/mol
Reaction energy: 26.0 kcal/mol

Reactant: CCc1ccco1.O=CO
Product: CCC1(OC=O)CC=CO1
Barrier: 33.0 kcal/mol
Reaction energy: -0.6 kcal/mol

Reactant: CCc1ccco1.O=CO
Product: CCC1=CC(OC=O)CO1
Barrier: 35.0 kcal/mol
Reaction energy: -0.1 kcal/mol

Reactant: CCc1ccco1.O=CO
Product: CCC1=CCC(OC=O)O1
Barrier: 35.8 kcal/mol
Reaction energy: -2.9 kcal/mol

Reactant: CCc1ccco1.O=CO
Product: CC[C@H]1OC=C[C@@H]1OC=O
Barrier: 39.0 kcal/mol
Reaction energy: 1.7 kcal/mol

Reactant: CCc1ccco1.O=CO
Product: C/C=C1\OC=CC1C(O)O
Barrier: 44.7 kcal/mol
Reaction energy: 13.0 kcal/mol

Reactant: CCc1ccco1.O=CO
Product: CCC1(C(=O)O)C=CCO1
Barrier: 49.7 kcal/mol
Reaction energy: -5.7 kcal/mol